Calculated start, saddle point and product (gas phase, no zero-point energy; ±0.3 kcal/mol)

CCS.C[S-] → CC[S-].CS (hydrogen transfer between molecules)

14
reactant, positions in Å
C 0.41 0.62 1.68
S 1.18 1.65 0.40
C -1.00 0.18 1.32
H 0.42 1.20 2.61
H 1.05 -0.25 1.81
H 1.47 0.51 -0.42
H -1.64 1.05 1.15
H -0.97 -0.42 0.41
H -1.44 -0.42 2.12
C 0.02 -0.80 -2.24
S 1.51 -1.28 -1.31
H -0.82 -1.48 -2.03
H -0.30 0.21 -1.97
H 0.20 -0.82 -3.32

14
transition state, 0.6 kcal/mol above the reactant
C 0.38 0.58 1.68
S 1.13 1.62 0.39
C -1.05 0.16 1.35
H 0.40 1.13 2.62
H 1.00 -0.31 1.80
H 1.48 0.29 -0.49
H -1.68 1.04 1.20
H -1.05 -0.42 0.43
H -1.48 -0.45 2.14
C 0.08 -0.72 -2.26
S 1.58 -1.13 -1.31
H -0.72 -1.43 -2.06
H -0.26 0.28 -1.96
H 0.28 -0.71 -3.33

14
product, -0.1 kcal/mol relative to the reactant
C 0.31 0.65 1.67
S 1.05 1.72 0.39
C -1.11 0.22 1.34
H 0.32 1.18 2.63
H 0.94 -0.24 1.79
H 1.61 0.04 -0.56
H -1.74 1.09 1.19
H -1.11 -0.36 0.42
H -1.54 -0.40 2.14
C 0.15 -0.77 -2.24
S 1.65 -1.19 -1.29
H -0.66 -1.45 -2.01
H -0.14 0.24 -1.94
H 0.36 -0.79 -3.30

Changing bonds at start, saddle and product (Å; atoms numbered as listed): S2-H6 1.43, 1.64, 2.02; H6-S11 2.01, 1.65, 1.43


CS.[Br-] → CBr.[SH-] (substitution at carbon)

7
reactant, positions in Å
C -0.06 -0.23 0.01
S -0.80 -0.64 1.62
H -0.75 0.32 -0.62
H 0.16 -1.17 -0.48
H 0.86 0.32 0.12
H -0.98 0.61 2.06
Br 1.34 0.55 -3.04

7
transition state, 30.6 kcal/mol above the reactant
C 0.34 0.04 -0.34
S -1.28 -1.07 1.33
H -0.55 0.46 -0.75
H 0.60 -0.97 -0.59
H 0.77 0.48 0.53
H -1.72 0.12 1.77
Br 1.78 1.03 -1.83

7
product, 26.4 kcal/mol relative to the reactant
C 0.54 0.16 -0.55
S -1.49 -1.19 1.55
H -0.46 0.48 -0.80
H 0.66 -0.90 -0.65
H 0.82 0.49 0.44
H -1.90 0.02 1.95
Br 1.78 1.02 -1.83

Bond lengths, start to saddle to product (Å; atoms in order): C1-S2 1.82, 2.58, 3.22; C1-Br7 3.44, 2.30, 1.98


NO[C@@H]1CC[C@@H](Cl)C1 → Cl.NOC1C=CCC1 (loss of hydrogen chloride)

18
reactant, positions in Å
N 1.49 2.19 0.11
O 1.28 0.87 0.63
C -0.12 0.59 0.62
C -0.25 -0.81 1.20
C 0.04 -1.71 0.01
C -0.71 -1.03 -1.13
Cl -2.42 -1.62 -1.15
C -0.67 0.47 -0.81
H 2.19 2.07 -0.61
H 1.95 2.67 0.87
H -0.63 1.35 1.20
H 0.42 -0.96 2.04
H -1.27 -0.97 1.54
H -0.25 -2.75 0.14
H 1.11 -1.68 -0.22
H -0.33 -1.28 -2.11
H -0.01 1.00 -1.50
H -1.66 0.91 -0.90

18
transition state, 52.1 kcal/mol above the reactant
N 1.58 2.21 0.07
O 1.37 0.92 0.66
C -0.02 0.62 0.60
C -0.20 -0.77 1.20
C 0.06 -1.72 0.02
C -0.33 -0.92 -1.16
Cl -2.95 -1.26 -1.01
C -0.48 0.43 -0.83
H 2.36 2.07 -0.56
H 1.94 2.77 0.84
H -0.58 1.40 1.12
H 0.47 -0.93 2.04
H -1.23 -0.89 1.52
H -0.44 -2.68 0.07
H 1.13 -1.89 -0.11
H -0.44 -1.33 -2.16
H -0.43 1.22 -1.57
H -1.66 0.07 -0.80

18
product, 14.8 kcal/mol relative to the reactant
N 1.50 2.41 0.24
O 1.38 1.08 0.78
C 0.05 0.61 0.51
C -0.06 -0.79 1.11
C 0.15 -1.77 -0.06
C -0.07 -0.91 -1.27
Cl -3.54 -0.98 -0.50
C -0.16 0.39 -0.96
H 2.25 2.33 -0.44
H 1.88 2.95 1.01
H -0.65 1.33 0.95
H 0.66 -0.92 1.92
H -1.06 -0.92 1.53
H -0.54 -2.61 -0.02
H 1.16 -2.18 -0.07
H -0.13 -1.31 -2.27
H -0.29 1.20 -1.66
H -2.37 -0.58 -0.85

Changing bonds at start, saddle and product (Å; atoms numbered as listed): C6-Cl7 1.81, 2.64, 3.56; C8-H18 1.09, 1.23, 2.42; Cl7-H18 2.65, 1.87, 1.29